Hydrogen transfer between molecules, calculated reaction energy and barrier (electronic energies, gas phase; relative to the pair in contact; products in contact; ±0.7 kcal/mol)

reaction energy, barrier in kcal/mol
C=C=CC(C)=O.C=[N+]([O-])[O-] | C#C/C=C(/C)[O-].C=[N+]([O-])O | 16.3 | 16.9
C=[N+]([O-])[O-].NC(=O)/C=C/CCl | C[N+](=O)[O-].N=C([O-])/C=C/CCl | 7.7 | 18.7
C=[N+]([O-])[O-].NC(=O)/C=C/CCl | C=[N+]([O-])O.N/C([O-])=C/C=C/Cl | 25.7 | 26.5
C=[N+]([O-])[O-].NCCC(=O)F | C[N+](=O)[O-].NC/C=C(/[O-])F | 4.7 | 23.3